Calculated reactions (gas phase, electronic energies; relative to separate molecules; closed-shell steps only)

# CC(=O)C1COC=C1N

| product | barrier (kcal/mol) |
|---|---|
| C[C@@]1(O)[C@H]2CO[C@@H]1C2=N | 48.1 ± 0.7 |
| C/C(O)=C\COC=C=N | 51.9 ± 0.7 |
| C=C(O)C1COCC1=N | 61.8 ± 0.6 |
| C/C(O)=C1\COC=C1N | 69.0 ± 0.6 |
| C=C(O)C1COC=C1N | 69.7 ± 0.7 |
| CC(=O)CCOC=C=N | 105.6 ± 0.7 |

# SS[C@H]1O[C@@H]2C[C@H]1O2

| product | barrier (kcal/mol) |
|---|---|
| O=CCC(O)C=S=S | 27.5 ± 0.6 |
| C=COC(C=O)SS | 35.1 ± 0.6 |
| O=CCC(C=O)SS | 48.0 ± 0.6 |
| C=CC(OC=O)SS | 49.8 ± 2.1 |
| O[C@H](SS)[C@H]1C=CO1 | 56.8 ± 0.6 |

# C[C@]1(Cl)N[C@]1(C)Br

| product | barrier (kcal/mol) |
|---|---|
| Br.CC1=NC1(C)Cl | 39.0 ± 0.5 |
| CC(=N)C(C)(Cl)Br | 41.9 ± 0.5 |
| CC1=NC1(C)Br.Cl | 43.5 ± 0.5 |

# CN(C)CSCC(F)F

| product | barrier (kcal/mol) |
|---|---|
| CN(C)C.FC(F)C=S | 52.6 ± 0.7 |
| C[N+](C)(C[S-])CC(F)F | 63.1 ± 0.6 |
| CN(C)CSC(F)CF | 73.5 ± 0.6 |

# CCC1=NN(S)C1

| product | barrier (kcal/mol) |
|---|---|
| C=C(CC)/N=N/S | 23.7 ± 0.5 |
| CCC1=[NH+]N([S-])C1 | 40.9 ± 0.5 |
| CCC1[CH-][N+](S)=N1 | 52.4 ± 0.5 |
| C/C=C1/CN=N1.S | 61.6 ± 0.5 |
| CCC1=NN=C1.S | 64.9 ± 2.1 |

# CC[C@](C)(OC#N)[C@@H](C)P

| product | barrier (kcal/mol) |
|---|---|
| C=C(CC)C(C)P.N=C=O | 29.3 ± 0.7 |
| C/C=C(/C)C(C)P.N=C=O | 30.6 ± 0.7 |
| CC[C@](C)(N=C=O)[C@@H](C)P | 44.2 ± 0.7 |
| C=C(CC)C(C)P.N#CO | 45.9 ± 0.7 |
| CC[C@]1(C)OC(=N)C[C@H]1P | 85.7 ± 0.7 |

# C#CC1=CC1CC(C)=O

| product | barrier (kcal/mol) |
|---|---|
| C[C@]12C=C=C3[C@H](C1)[C@@H]3O2 | 37.2 ± 0.5 |
| C#CC1=CC1OC(=C)C | 45.1 ± 0.4 |
| C#CC1(OC(=C)C)C=C1 | 49.3 ± 0.4 |
| C#C[C@]12C[C@H]1C=C(C)O2 | 62.5 ± 0.4 |
| C=C=C1C=C1CC(C)=O | 82.6 ± 0.4 |

# OB(O)CSCCF

| product | barrier (kcal/mol) |
|---|---|
| C=CSCB(O)O.F | 62.9 ± 0.6 |
| CSCCF.O=BO | 71.0 ± 0.6 |
| CSC(CF)B(O)O | 98.9 ± 0.6 |

# C#CC(=O)CN.C=C(S)NN

| product | barrier (kcal/mol) |
|---|---|
| C=C(S)N[NH2+]C=C=C([O-])CN | 21.7 ± 0.8 |
| C=C(CC(=S)NN)C(=O)CN | 23.0 ± 0.8 |
| C#CC(CN)OCC(=S)NN | 38.5 ± 0.8 |

# OCCSCOC(F)(F)F

| product | barrier (kcal/mol) |
|---|---|
| C=[S+]CCO.[O-]C(F)(F)F | 45.5 ± 0.7 |
| C=CSCOC(F)(F)F.O | 69.0 ± 0.7 |
| C=O.CSCOC(F)(F)F | 93.5 ± 0.7 |
| O=CCSCOC(F)(F)F.[H][H] | 96.0 ± 0.7 |
| CC(O)SCOC(F)(F)F | 105.1 ± 0.7 |

# O=C1CC=CS1.OC1=C(Cl)N(O)O1

| product | barrier (kcal/mol) |
|---|---|
| O=C1CC[C@H]([C@]2(Cl)C(=O)ON2O)S1 | 15.0 ± 0.9 |
| ON1OC(OC2(O)CC=CS2)=C1Cl | 25.7 ± 0.9 |

# Cc1ccc(CSCB(O)O)cc1

| product | barrier (kcal/mol) |
|---|---|
| C=C1C=CC(C)=CC1.OB(O)C=S | 56.2 ± 0.9 |
| CC1=C[C@H]2C(=CC1)CS[C@@H]2B(O)O | 81.3 ± 0.9 |